Calculated reaction path (gas phase, no zero-point energy; ±0.5 kcal/mol)

S=C(Br)[C@]12N[C@H]1O2 → N=C(C=O)C(=S)Br

9
reactant, positions in Å
S -0.294 -1.858 -2.048
C -0.699 -1.090 -0.698
Br -2.418 -1.199 0.116
C 0.182 -0.223 0.042
N 0.100 0.494 1.320
C 0.485 1.148 0.093
O 1.505 0.242 -0.350
H 0.934 0.274 1.865
H 0.152 2.044 -0.395

9
transition state, 5.3 kcal/mol above the reactant
S -0.356 -1.771 -2.058
C -0.769 -1.111 -0.656
Br -2.330 -1.600 0.338
C -0.077 -0.066 0.033
N -0.001 0.641 1.216
C 0.668 1.126 -0.049
O 1.642 0.253 -0.317
H 0.656 0.243 1.887
H 0.515 2.115 -0.448

9
product, -63.4 kcal/mol relative to the reactant
S -0.517 -1.416 -1.951
C -0.548 -1.063 -0.394
Br -1.267 -2.237 0.939
C -0.084 0.234 0.172
N -0.686 0.914 1.066
C 1.204 0.842 -0.331
O 2.004 0.275 -1.026
H -1.511 0.423 1.412
H 1.353 1.860 0.060

Changing bonds at start, saddle and product (Å; atoms numbered as listed): C4–O7 1.45, 1.78, 2.41; N5–C6 1.44, 1.51, 2.35